Loss of water, calculated (gas phase, electronic energies; products apart; closed-shell steps only; ±0.6 kcal/mol)

(reaction energy; kcal/mol)
- CCN(C)N(C)O → C/C=[N+](\C)[N-]C.O: 3.7
- CCN[C@](O)(CC)[C@@H](C)F → CC/N=C(\CC)C(C)F.O: 11.3
- C=COCCC(C)(N)O → C=COCCC(=C)N.O: 15.6
- CSCC(O)(S)CO → CS/C=C(\S)CO.O: 14.9
- CSCC(C)C(=N)O → CSCC(C)=C=N.O: 34.2
- N=C1CO[SiH2]C1O → C1O[SiH2]C2N=C12.O: 48.8